Lowest calculated barriers found (gas phase, electronic energies; relative to the pair in contact; products in contact)

reaction, barrier, reaction energy (kJ/mol)
C=C/C=C/C(C)=O.O=N[O-] >> C/C([O-])=C/C=C\CON=O  56 ± 3  33 ± 3
C=CC=C.O=N[O-] >> O=NC/C=C\C[O-]  142 ± 2  72 ± 2
C=CC=C.O=N[O-] >> C=C=CC[O-].N=O  264 ± 2  159 ± 9
C=C/C=C\[N+](=O)[O-].O=[N+]=O >> C=C[C@H]1O[N+](=O)[C@H]1[N+](=O)[O-]  64 ± 3  -21 ± 3
C=C/C=C\[N+](=O)[O-].O=[N+]=O >> C=CC=C=[N+](O)O[N+](=O)[O-]  273 ± 3  73 ± 3